Isomers by computed energy, kcal/mol (electronic energies, gas phase; best shapes found; machine-learned potential)

CP(C)(=O)CB(O)O  0
CP(C)(O)=CB(O)O  28 ± 1
C=P(C)(O)CB(O)O  41 ± 1

C=C(C#CC)NBC  0
CB=NC(C)=C=CC  1 ± 1
CB/N=C(/C)C#CC  5 ± 1
CB1NC(C)=C=C1C  22 ± 2
C=[BH-]/[NH+]=C(/C)C#CC  32 ± 1

CC(C)P(C)CPF  0
CC(C)=P(C)(F)CP  19 ± 1
CP(CP)C(C)(C)F  20 ± 1

CC(=O)CCP(C)(C)=O  0
C/C(O)=C/CP(C)(C)=O  4 ± 1
C=C(O)CCP(C)(C)=O  13 ± 1
CC1=CCP(C)(C)(O)O1  20 ± 1
C=C1CCP(C)(C)(O)O1  23 ± 1
CC(=O)CC=P(C)(C)O  34 ± 1
C=P1(C)CCC(C)(O)O1  35 ± 1
CC12CC[PH](C)(CO1)O2  47 ± 1

FC1CCCN1  0
FCN1CCC1  27 ± 1
FN1CCCC1  47 ± 1

B/C(=C\CC)C(=C)F  0
B/C(=C(\C)F)C1CC1  3 ± 1
BC1=C(F)CC1CC  5 ± 1
B/C(=C(/C)F)C1CC1  7 ± 1